Loss of methane, calculated (electronic energies, gas phase; products apart; closed-shell steps only)

(barrier, reaction energy; kcal/mol)
C[C@@H](N)[C@H]1N[C@]1(C)CO → C.C[C@]1(CO)N[C@@H]1C=N: 85 ± 2, 15 ± 1
C[O+]([BH2-]O)CC1CCC1 → C.OBOCC1CCC1: 66 ± 1, -50 ± 1
CC(C)C=C=N → C.C/C=C/C#N: 80 ± 1, -7 ± 1
CCCC1(C)C=C1N → C.CCCC1=CC1=N: 81 ± 1, 16 ± 1
COCNSC(C)O → C.COCNSC=O: 88 ± 1, 8 ± 1
CC1(Br)CN1 → BrC1=NC1.C: 108 ± 1, 31 ± 1